Lowest calculated barriers found (gas phase, no zero-point energy; relative to separate molecules; products apart, ions in contact; closed-shell steps only)

Reactions of C=C(N)[C@](C)(Br)[C@@H](O)N[SiH3]
1. C/C(N)=C(\C)Br.O=CN[SiH3]; activation energy 31 ± 1 kcal/mol, energy change -2 ± 1 kcal/mol
2. C/C(N)=C(/C)Br.O=CN[SiH3]; activation energy 37 ± 1 kcal/mol, energy change 1 ± 1 kcal/mol
3. C=C(N)C(C)(Br)C=O.N[SiH3]; activation energy 46 ± 1 kcal/mol, energy change 13 ± 1 kcal/mol
4. Br.C=C(N)C(=C)C(O)N[SiH3]; activation energy 51 ± 1 kcal/mol, energy change 22 ± 1 kcal/mol  (loss of hydrogen bromide)
5. C=C(N)C(C)(Br)/C=N/[SiH3].O; activation energy 59 ± 1 kcal/mol, energy change 16 ± 1 kcal/mol  (loss of water)


Reactions of COC1=C(C)N1.S=C1C=NC1
1. COC1=N[C@]1(C)[C@H]1NCC1=S; activation energy -5 ± 1 kcal/mol, energy change -62 ± 1 kcal/mol  (addition)


Reactions of N=NP1=[NH+]NC=1[O-]
1. N#N.[O-]C1=P[NH2+]N1; activation energy 7 ± 1 kcal/mol, energy change -31 ± 1 kcal/mol  (loss of nitrogen)
2. N#N.OC1=PNN1; activation energy 11 ± 1 kcal/mol, energy change -32 ± 1 kcal/mol  (loss of nitrogen)
3. N=C=O.N=NP=N; activation energy 46 ± 1 kcal/mol, energy change -14 ± 1 kcal/mol  (retro-[2+2] cycloaddition)
4. N=NP1NN=C1O; activation energy 62 ± 1 kcal/mol, energy change 13 ± 1 kcal/mol  ([1,3] hydrogen shift)


Reactions of C=NOC(C)(N=C)C(=S)C=S
1. C=N/C(C)=C(\C=S)SCN=O; activation energy 31 ± 1 kcal/mol, energy change 1 ± 1 kcal/mol  ([3,3] sigmatropic shift)
2. C=NO/C(C)=N\CSC=C=S; activation energy 34 ± 1 kcal/mol, energy change -3 ± 1 kcal/mol  ([3,3] sigmatropic shift)
3. C/C(=N\CCN=O)C(=S)C=S; activation energy 43 ± 1 kcal/mol, energy change 4 ± 1 kcal/mol  ([3,3] sigmatropic shift)
4. C/C(=N/CCN=O)C(=S)C=S; activation energy 51 ± 1 kcal/mol, energy change 3 ± 1 kcal/mol  ([3,3] sigmatropic shift)
5. C=NOC(C)(N=C)C(S)=C=S; activation energy 53 ± 2 kcal/mol, energy change 0 ± 1 kcal/mol  ([1,3] hydrogen shift)
6. C#N.C=NC(C)(O)C(=S)C=S; activation energy 54 ± 1 kcal/mol, energy change -30 ± 1 kcal/mol  (loss of hydrogen cyanide)
7. C=NC1(C)ON(C)SC1=C=S; activation energy 54 ± 1 kcal/mol, energy change 3 ± 1 kcal/mol


Reactions of C/C(Cl)=C(/C)CC(C)(C)N
1. C=C=C(C)CC(C)(C)N.Cl; activation energy 66 ± 1 kcal/mol, energy change 32 ± 1 kcal/mol  (loss of hydrogen chloride)
2. C=C(C)C/C(C)=C(\C)Cl.N; activation energy 75 ± 1 kcal/mol, energy change 16 ± 1 kcal/mol  (loss of ammonia)
3. CC(C)=C(C)Cl.CC(C)=N; activation energy 95 ± 1 kcal/mol, energy change 16 ± 1 kcal/mol
4. C/C(Cl)=C(/C)C(N)C(C)C; activation energy 117 ± 1 kcal/mol, energy change 3 ± 1 kcal/mol


Reactions of COC1C[NH+]1C(C)(C)C
1. COC/C=[NH+]/C(C)(C)C; activation energy 27 ± 1 kcal/mol, energy change -17 ± 1 kcal/mol
2. C[OH+]C1CN1C(C)(C)C; activation energy 45 ± 1 kcal/mol, energy change 34 ± 1 kcal/mol  ([1,3] hydrogen shift)
3. C=COC.C[NH+]=C(C)C; activation energy 70 ± 1 kcal/mol, energy change 0 ± 1 kcal/mol
4. C=[NH+]C(OC)C(C)(C)C; activation energy 81 ± 2 kcal/mol, energy change -6 ± 1 kcal/mol
5. C.COC1C[N+]1=C(C)C; activation energy 83 ± 1 kcal/mol, energy change 22 ± 1 kcal/mol  (loss of methane)


Reactions of C/C=C\[C@]12C=N[C@H]1CN2
1. C/C=C\C1=CN=CCN1; activation energy 26 ± 2 kcal/mol, energy change -39 ± 1 kcal/mol  (ring opening)
2. C/C=C\[C@@]12C=N[C@@H]1N2C; activation energy 103 ± 2 kcal/mol, energy change 18 ± 1 kcal/mol


Reactions of C=C/N=C/C/C=C/C(=C)C
1. C=C(C)[C@H]1CC=N[C@@H]2C[C@@H]21; activation energy 44 ± 1 kcal/mol, energy change -5 ± 1 kcal/mol
2. C=C/N=C/C=C/C=C(C)C; activation energy 82 ± 1 kcal/mol, energy change -7 ± 1 kcal/mol  ([1,5] hydrogen shift)
3. C=C/N=C1/CC1C=C(C)C; activation energy 84 ± 1 kcal/mol, energy change 20 ± 1 kcal/mol


Reactions of CC1([SiH3])C=C1.CNOCCO
1. CNC(/C=C(/C)[SiH3])OCCO; activation energy 38 ± 1 kcal/mol, energy change -88 ± 1 kcal/mol
2. CC1([SiH2]O)C=C1.CCONC; activation energy 73 ± 1 kcal/mol, energy change -41 ± 1 kcal/mol


Reactions of CCC(C)N1CCC1
1. C=C.C=NC(C)CC; activation energy 61 ± 2 kcal/mol, energy change 14 ± 1 kcal/mol  (retro-[2+2] cycloaddition)


Reactions of C/C(N)=C(/S)OCS
1. CC(N)=C=S.OCS; activation energy 41 ± 1 kcal/mol, energy change 23 ± 1 kcal/mol


Reactions of C/N=C(\F)OC=O
1. CN(C=O)C(=O)F; activation energy 22 ± 1 kcal/mol, energy change -27 ± 1 kcal/mol  ([1,3] shift of a group)
2. CN=C=O.O=CF; activation energy 39 ± 1 kcal/mol, energy change -5 ± 1 kcal/mol